Easiest reactions found, calculated (electronic energies, gas phase; products apart; closed-shell steps only)

CCC(C)/C(=N/C)OC

| product | barrier (kJ/mol) | reaction energy (kJ/mol) | kind |
|---|---|---|---|
| C.C=NC(=O)C(C)CC | 290 ± 3 | -4 ± 3 | loss of methane |
| CCC(C)=C=NC.CO | 290 ± 3 | 131 ± 3 | loss of methanol |
| C=O.CCC(C)/C=N/C | 331 ± 3 | 76 ± 3 | loss of formaldehyde |
| CC[C@H](C)[C@@]1(NC)CO1 | 415 ± 3 | 54 ± 3 |  |

NC1=CCSC1=S

| product | barrier (kJ/mol) | reaction energy (kJ/mol) | kind |
|---|---|---|---|
| C=CC(=[NH2+])C(=S)[S-] | 161 ± 2 | 132 ± 2 | ring opening |
| NC1=C([S-])[S+]=CC1 | 219 ± 2 | 155 ± 9 | [1,2] hydrogen shift |
| N=C1[C@H]2CS[C@@]12S | 255 ± 2 | 245 ± 2 |  |
| Nc1cc[sH+]c1[S-] | 262 ± 2 | 200 ± 2 | [1,2] hydrogen shift |
| N=C1CCSC1=S | 317 ± 2 | 24 ± 2 | [1,3] hydrogen shift |
| Nc1ccsc1S | 331 ± 2 | -3 ± 2 | [1,5] hydrogen shift |

CO/C(C)=C\CCl

| product | barrier (kJ/mol) | reaction energy (kJ/mol) | kind |
|---|---|---|---|
| C=CC(C)(Cl)OC | 141 ± 2 | -3 ± 2 | [1,3] shift of a group |
| CC(=O)C(C)CCl | 305 ± 2 | -102 ± 2 | [1,3] shift of a group |

CCC(N)C(C)=S

| product | barrier (kJ/mol) | reaction energy (kJ/mol) | kind |
|---|---|---|---|
| CC[C@H]1N[C@@]1(C)S | 189 ± 2 | 56 ± 2 |  |
| C/C(S)=C\N.C=C | 202 ± 2 | 115 ± 2 | loss of ethylene |
| C/C=C/N.CC=S | 264 ± 2 | 107 ± 2 |  |
| C/C=C\N.CC=S | 283 ± 2 | 105 ± 2 |  |
| C[CH-]C([NH3+])C(C)=S | 305 ± 2 | 277 ± 2 | [1,3] hydrogen shift |
| CC.CC(=S)C=N | 437 ± 2 | 75 ± 2 | loss of ethane |

C=C1C(Br)=C(N(C)C)NC1C

| product | barrier (kJ/mol) | reaction energy (kJ/mol) | kind |
|---|---|---|---|
| CC1C/C1=C(\Br)C(=N)N(C)C | 261 ± 4 | 96 ± 3 | [1,5] shift of a group |
| CC1=C(Br)C(N(C)C)=NC1C | 325 ± 3 | -54 ± 3 | [1,5] hydrogen shift |
| C=C1[C@H](C)N[C@]2(C)N(C)[C@]12Br | 337 ± 9 | 56 ± 3 |  |
| C=C=C(Br)/C(=N\CC)N(C)C | 456 ± 3 | 122 ± 3 |  |
| C#C/C(Br)=C(\NCC)N(C)C | 489 ± 3 | 149 ± 3 |  |

CNP(C)C/C(C)=C/C(O)S

| product | barrier (kJ/mol) | reaction energy (kJ/mol) | kind |
|---|---|---|---|
| CNP(C)C/C(C)=C/C=O.S | 157 ± 3 | 29 ± 3 | loss of hydrogen sulfide |
| CNP(C)C/C(C)=C/C=S.O | 185 ± 3 | 18 ± 3 | loss of water |
| CNP(C)C[C@H](C)[C@@H]1S[C@H]1O | 236 ± 3 | -11 ± 3 |  |
| C=C(/C=C/S)CP(C)NC.O | 263 ± 3 | 41 ± 3 | loss of water |
| CNP(C)CC(C)=C=CS.O | 333 ± 3 | 93 ± 3 | loss of water |
| C/N=P\C.CC(C)=CC(O)S | 379 ± 3 | 119 ± 3 |  |

C=C(C)C(OC(=O)F)C(C)=O

| product | barrier (kJ/mol) | reaction energy (kJ/mol) | kind |
|---|---|---|---|
| CC(=O)/C=C(\C)COC(=O)F | 166 ± 3 | -3 ± 3 | [3,3] sigmatropic shift |
| C=C(C)C1=C(C)OC(O)(F)O1 | 233 ± 3 | 36 ± 3 |  |
| C=C1C[C@](C)(O)[C@@H]1OC(=O)F | 259 ± 3 | 67 ± 3 |  |
| C=C(C)[C@H]1O[C@@](O)(F)OC1=C | 267 ± 3 | 63 ± 3 |  |
| C=C1C[C@](O)(F)O[C@@H]1C(C)=O | 272 ± 3 | 8 ± 3 |  |
| C=C(C)/C(OC(=O)F)=C(\C)O | 330 ± 3 | 44 ± 3 | [1,3] hydrogen shift |

CPC1=C(N)S1

| product | barrier (kJ/mol) | reaction energy (kJ/mol) | kind |
|---|---|---|---|
| CPC([S-])=C=[NH2+] | 43 ± 2 | 8 ± 2 | ring opening |
| CP=C=C(N)S | 98 ± 2 | -49 ± 2 |  |
| C/P=C/C(N)=S | 106 ± 2 | -157 ± 2 |  |
| CPC1NC1=S | 205 ± 2 | -16 ± 2 |  |
| C[PH]1=CC(=N)S1 | 209 ± 2 | -74 ± 2 |  |

O=NC[SiH](Cl)CCF

| product | barrier (kJ/mol) | reaction energy (kJ/mol) | kind |
|---|---|---|---|
| C=NO[SiH](Cl)CCF | 105 ± 2 | -146 ± 2 | [1,3] shift of a group |
| C=C.O=NC[SiH](F)Cl | 124 ± 2 | -72 ± 2 | loss of ethylene |
| C=NO.FC/C=[SiH]/Cl | 213 ± 2 | 177 ± 2 |  |
| O/N=C\[SiH](Cl)CCF | 224 ± 2 | -58 ± 2 | [1,3] hydrogen shift |
| C=[Si](Cl)CCF.N=O | 234 ± 3 | 205 ± 2 |  |
| C=C[SiH](Cl)CN=O.F | 250 ± 2 | 59 ± 2 | loss of hydrogen fluoride |

NC1([SiH3])CCSC1=O

| product | barrier (kJ/mol) | reaction energy (kJ/mol) | kind |
|---|---|---|---|
| NC1=C(O[SiH3])SCC1 | 155 ± 3 | -22 ± 2 | [1,3] shift of a group |
| N=C1CCSC(O)[SiH2]1 | 299 ± 2 | 56 ± 2 |  |
| O=C1SCCC12N[SiH2]2.[H][H] | 309 ± 2 | 142 ± 2 | loss of hydrogen |
| NC([SiH3])(C=O)CC=S | 337 ± 2 | 131 ± 2 |  |

C[BH2-][N+]#CC

| product | barrier (kJ/mol) | reaction energy (kJ/mol) | kind |
|---|---|---|---|
| BN=C(C)C | 159 ± 1 | -71 ± 1 | [1,3] shift of a group |
| C[BH-]1[NH+]=C1C | 195 ± 1 | 37 ± 1 |  |
| CC1=[N+](C)[BH2-]1 | 263 ± 2 | 81 ± 2 |  |
| CBN=CC | 290 ± 2 | -89 ± 2 |  |
| CC1CBN1 | 342 ± 2 | -79 ± 2 |  |
| C[BH2-][N+]1=CC1 | 370 ± 9 | 181 ± 1 |  |
| C=C=[NH+][BH2-]C | 404 ± 2 | 108 ± 2 |  |

Cln1cccn1

| product | barrier (kJ/mol) | reaction energy (kJ/mol) | kind |
|---|---|---|---|
| ClC1C=CN=N1 | 168 ± 2 | 2 ± 2 | [1,5] shift of a group |
| N=C=C/C=N/Cl | 344 ± 2 | 58 ± 2 |  |